Calculated start, saddle point and product (gas phase, electronic energies; machine-learned potential, ±1.8 kJ/mol)

C=[NH2+].OC1CN1 → C=N.OC1C[NH2+]1 (hydrogen transfer between molecules)

Start (Å)
C -0.778 -0.408 1.770
N 0.154 0.552 1.116
C 0.521 -0.846 1.234
O 0.577 -1.454 -0.015
H -1.663 -0.618 1.191
H -0.904 -0.321 2.838
H 0.641 1.128 1.793
H 1.328 -1.093 1.911
H 0.528 -2.407 0.102
C 0.110 0.507 -2.351
N -0.274 1.307 -1.440
H 0.570 -0.421 -2.045
H -0.030 0.754 -3.394
H -0.128 1.062 -0.395
H -0.712 2.184 -1.694

Saddle point (Å), 8 kJ/mol above the start
C -0.771 -0.391 1.706
N 0.191 0.533 1.044
C 0.533 -0.876 1.221
O 0.612 -1.516 0.004
H -1.642 -0.601 1.104
H -0.926 -0.238 2.763
H 0.672 1.165 1.669
H 1.323 -1.084 1.929
H 0.589 -2.468 0.142
C 0.057 0.563 -2.350
N -0.305 1.277 -1.362
H 0.557 -0.375 -2.150
H -0.122 0.870 -3.373
H -0.063 0.921 -0.125
H -0.770 2.148 -1.598

Product (Å), 4 kJ/mol from the start
C -0.764 -0.404 1.731
N 0.198 0.526 1.078
C 0.542 -0.892 1.250
O 0.628 -1.522 0.037
H -1.630 -0.608 1.119
H -0.922 -0.238 2.784
H 0.675 1.187 1.676
H 1.335 -1.079 1.963
H 0.607 -2.474 0.169
C 0.025 0.584 -2.423
N -0.324 1.297 -1.427
H 0.511 -0.366 -2.236
H -0.143 0.887 -3.450
H -0.029 0.863 0.055
H -0.771 2.167 -1.703

Changing bonds at start, saddle and product (Å; atoms numbered as listed): N11–H14 1.08, 1.31, 1.57; N2–H14 1.62, 1.26, 1.10